Computed reactions, easiest found (electronic energies, gas phase; relative to the pair in contact; products in contact; ±4 kJ/mol)

Start: CC(=O)OC(=O)CS(C)(=O)=O.CC(=O)[O-]

| product | reaction energy (kJ/mol) | barrier (kJ/mol) |
|---|---|---|
| CC(=O)O.CC(=O)OC(=O)C=S(C)(=O)[O-] | 24 | 38 |
| CC(=O)OC(C)=O.CS(=O)(=O)CC(=O)[O-] | -16 | 54 |
| CC(=O)OC(=O)CS(=O)[O-].COC(C)=O | 36 | 305 |

Start: CC(=O)OC(=O)Cc1cccs1.CC(=O)[O-]

| product | reaction energy (kJ/mol) | barrier (kJ/mol) |
|---|---|---|
| CC(=O)O.CC(=O)O/C([O-])=C\c1cccs1 | -5 | 52 |